Computed reactions and their energies (gas phase, no zero-point energy; products apart, ions in contact; ±0.5 kcal/mol)

Reactions of CC(F)(Br)C(N)N

| product | reaction energy (kcal/mol) | kind |
|---|---|---|
| C[C@@](N)(F)[C@@H](N)Br | -9.8 |  |
| Br.C=C(F)C(N)N | +24.2 | loss of hydrogen bromide |
| Br.CC(F)=C(N)N | +18.1 | loss of hydrogen bromide |
| C=C(F)C(N)[NH3+].[Br-] | +12.6 | loss of bromide |
| C=C(Br)C(N)N.F | +18.5 | loss of hydrogen fluoride |
| CC(F)(Br)C=N.N | +18.8 | loss of ammonia |
| CC(Br)=C(N)N.F | +8.8 | loss of hydrogen fluoride |